Lowest calculated barriers found (gas phase, no zero-point energy; products apart; closed-shell steps only; machine-learned potential)

N#Cc1ccc(C(=O)CC(=O)C(F)(F)F)cc1
1. N#CC1=C[C@@H]2C3=C[C@H]1O[C@@]2(C(F)(F)F)CC3=O; activation energy 59.1 ± 1.2 kcal/mol; reaction energy +45.9 ± 1.2 kcal/mol
2. FC(F)F.N#Cc1ccc(C(=O)C=C=O)cc1; activation energy 99.8 ± 1.2 kcal/mol; reaction energy +14.1 ± 1.2 kcal/mol
O=CCC(=O)c1ccccc1
1. C=C(O)c1ccccc1.[C-]#[O+]; activation energy 43.4 ± 0.5 kcal/mol; reaction energy +9.9 ± 0.5 kcal/mol
2. O=C/C=C(\O)c1ccccc1; activation energy 56.2 ± 0.5 kcal/mol; reaction energy -4.5 ± 0.5 kcal/mol
3. O=C(/C=C/O)c1ccccc1; activation energy 61.5 ± 0.5 kcal/mol; reaction energy +3.8 ± 0.5 kcal/mol
4. C=COC1C=CC=CC1=C=O; activation energy 63.6 ± 0.5 kcal/mol; reaction energy +52.3 ± 0.5 kcal/mol
5. O=C1C=COC12C=CC=CC2; activation energy 72.5 ± 0.4 kcal/mol; reaction energy +24.8 ± 0.5 kcal/mol
6. O=C=CC=O.c1ccccc1; activation energy 79.5 ± 0.5 kcal/mol; reaction energy +23.8 ± 0.4 kcal/mol